Lowest calculated barriers found (gas phase, electronic energies; reactants and products apart; closed-shell steps only; machine-learned potential)

product, barrier, reaction energy (eV)

Reactions of CCC(CC)=NC(C)CC
CC[C@H](C)N1[C@H](C)[C@H]1CC	3.40 ± 0.09	+0.73 ± 0.03

---

Reactions of C=CN(C)C.SC1=CCP1
C[C@H]([C@@H]1CPC1=S)N(C)C	0.47 ± 0.03	-0.98 ± 0.03
C[C@H]([C@@H]1CP=C1S)N(C)C	0.86 ± 0.03	-1.02 ± 0.03
C=CN(C)C.SC1=PCC1	1.96 ± 0.09	-0.22 ± 0.03

---

Reactions of C=C(N)C(C)=C=C(N)Br
Br.C=C(N)C(C)=C=C=N	1.17 ± 0.03	+0.88 ± 0.03
C/C(C#CN)=C(\N)CBr	1.22 ± 0.03	-0.01 ± 0.03
C=C(N)/C(C)=C/C(=N)Br	2.15 ± 0.03	-0.87 ± 0.03
C=C(N)/C(C)=C\C(=N)Br	2.31 ± 0.03	-0.78 ± 0.03
C.C=C(N)C#CC(=N)Br	3.72 ± 0.03	+0.80 ± 0.03

---

Reactions of CC[SiH2]C(=O)N(C)OC
CC[SiH2]OC.CN=C=O	2.16 ± 0.03	-2.22 ± 0.03
C=O.CC[SiH2]/C(O)=N\C	2.31 ± 0.03	-0.45 ± 0.03
CC[SiH]=C=O.CNOC	3.01 ± 0.03	+2.01 ± 0.03